Partners for O=C=NCCCl: lowest calculated barriers found (gas phase, no zero-point energy; relative to separate molecules; ±0.03 eV)

- hydrogen cyanide → N=CC(=O)/N=C\CCl (barrier 2.00 eV, reaction energy +0.34 eV)
- hydrogen fluoride → O=C(F)NCCCl (barrier 1.37 eV, reaction energy -0.79 eV)
- nitrone → CN(CCl)OCCN=C=O (barrier 1.56 eV, reaction energy -0.53 eV)
- N,N-dimethylvinylamine → CC(C(=O)/N=C/CCl)N(C)C (barrier 1.93 eV, reaction energy -0.28 eV)
- 1-methoxybutadiene → C=CC(COC)C(=O)/N=C\CCl (barrier 1.95 eV, reaction energy -0.12 eV)
- isoprene → C=C(C)CCC(=O)/N=C/CCl (barrier 1.65 eV, reaction energy -0.40 eV)
- hydroxyborane → ClCC/N=C1/O[BH2-][OH+]1 (barrier 0.81 eV, reaction energy +0.60 eV)
- 1,3-butadiene → C=CC(C)C(=O)/N=C\CCl (barrier 1.73 eV, reaction energy -0.39 eV)
- borane → BO/C=N/CCCl (barrier 0.16 eV, reaction energy -1.71 eV)
- vinyl alcohol → O=CC/C(O)=N\CCCl (barrier 1.09 eV, reaction energy -0.54 eV)
- silane → O=CN([SiH3])CCCl (barrier 1.39 eV, reaction energy -1.40 eV)